Calculated reactions, lowest barriers found (gas phase, no zero-point energy; reactants and products apart; closed-shell steps only)

reaction, barrier, reaction energy (kJ/mol)
CC(=O)O.CN(C)/C=C/c1ccc(Cl)cc1 >> CC(=O)OC(Cc1ccc(Cl)cc1)N(C)C  66 ± 5  -53 ± 5
BO.COc1ccc(C=C=O)cc1 >> COc1ccc(C(BO)C=O)cc1  73 ± 4  -130 ± 4
BO.COc1ccc(C=C=O)cc1 >> BOC1CC(OC)=CC=C1C=C=O  254 ± 4  +61 ± 4
BO.COc1ccc(C=C=O)cc1 >> COC1=CC/C(=C/C(=O)BO)C=C1  269 ± 4  -21 ± 4
CCOC(C=O)CC >> CC/C=C\O.CC=O  252 ± 1  +53 ± 1
CCOC(C=O)CC >> C=C.CCO/C=C/O  258 ± 1  +157 ± 1
CCOC(C=O)CC >> CCO[C@H]1O[C@@H]1CC  300 ± 1  +61 ± 1
CCOC(C=O)CC >> C=C.CCC(O)C=O  301 ± 1  +66 ± 1
CCOC(C=O)CC >> CC=O.CCC1CO1  312 ± 1  +109 ± 1
C[C@H]1[C@@H](C=O)CP2C[C@H]12 >> C=C1PC[C@H](C=O)[C@@H]1C  240 ± 9  +26 ± 3
C[C@H]1[C@@H](C=O)CP2C[C@H]12 >> C[C@H]1/C(=C\O)CP2C[C@H]12  300 ± 3  +20 ± 3
C[C@H]1[C@@H](C=O)CP2C[C@H]12 >> CC1=CP(C)CC1C=O  304 ± 3  -16 ± 3
C[C@H]1[C@@H](C=O)CP2C[C@H]12 >> C=O.C[C@H]1C=CP2C[C@H]12  324 ± 3  +119 ± 3